Computed barriers and reaction energies (gas phase, electronic energies; reactants and products apart)

reactant: C(=C=[CH2:3])=[CH2:2].FC1CC[SiH2:1]1
product: F[C@@H]1CC[Si@@H:1]1[CH2:3]C#C[CH3:2]
bonds: broken Si1-H4; formed Si1-C3, H4-C2
reaction energy: -45 ± 1 kcal/mol
barrier: 35 ± 1 kcal/mol

reactant: C=C=[C:2]=[CH2:3].FC1CC[SiH2:1]1
product: C=C=[CH:2][CH2:3][Si@H:1]1CC[C@@H]1F
bonds: broken Si1-H4; formed Si1-C3, H4-C2
reaction energy: -41 ± 1 kcal/mol
barrier: 43 ± 1 kcal/mol

reactant: C=C=[C:2]=[CH2:3].FC1[SiH2]C[CH2:1]1
product: C=C=[C:2]([C@@H:1]1C[SiH2][C@@H]1F)[CH3:3]
bonds: broken C1-H4; formed C1-C2, H4-C3
reaction energy: -35 ± 1 kcal/mol
barrier: 47 ± 2 kcal/mol


reactant: N=[C:3](F)[O:2]C#[N:1].NP[CH:5]=[NH:4]
product: N=[C:3](F)[NH:4][CH:5](PN)[N:1]=C=[O:2]
bonds: broken O2-C3; formed N1-C5, C3-N4
reaction energy: -55 ± 1 kcal/mol
barrier: 15 ± 1 kcal/mol

reactant: N=C(F)O[C:2]#[N:1].N=CP[NH2:3]
product: N=CP[NH:3][C:2](OC(=N)F)=[NH:1]
bonds: broken N3-H4; formed N1-H4, C2-N3
reaction energy: -33 ± 1 kcal/mol
barrier: 44 ± 1 kcal/mol


reactant: N=[C:1]=C(N)[CH2:2][CH2:3][OH:4]
product: N=[CH:1]C(N)=[CH2:2].[CH2:3]=[O:4]
bonds: broken C2-C3, O4-H5; formed C1-H5
reaction energy: 5 ± 1 kcal/mol
barrier: 32 ± 1 kcal/mol

reactant: N=[C:1]=[C:2](N)C[CH2:3]O
product: N=[CH:1][C@:2]1(N)C[C@H:3]1O
bonds: broken C3-H4; formed C1-H4, C2-C3
reaction energy: -7 ± 1 kcal/mol
barrier: 48 ± 1 kcal/mol

reactant: NC(CC[OH:3])=[C:2]=[NH:1]
product: NC1=[C:2]([NH2:1])[O:3]CC1
bonds: broken O3-H4; formed N1-H4, C2-O3
reaction energy: -22 ± 1 kcal/mol
barrier: 48 ± 1 kcal/mol

reactant: N=[C:1]=[C:2](N)CC[OH:3]
product: N=[C:1]1[CH:2](N)CC[O:3]1
bonds: broken O3-H4; formed C1-O3, C2-H4
reaction energy: -33 ± 1 kcal/mol
barrier: 59 ± 1 kcal/mol

reactant: N[C:2](=C=[NH:1])[CH2:3][CH2:4]O
product: N[C:2]#C[NH2:1].O[CH:4]=[CH2:3]
bonds: broken C2-C3, C4-H5; formed N1-H5
reaction energy: 33 ± 1 kcal/mol
barrier: 61 ± 1 kcal/mol

reactant: N=C=C(N)[CH2:1][CH2:2][OH:3]
product: N=C=C(N)[CH:1]=[CH2:2].[OH2:3]
bonds: broken C1-H4, C2-O3; formed O3-H4
reaction energy: 9 ± 1 kcal/mol
barrier: 70 ± 1 kcal/mol